[3,3] sigmatropic shift, calculated (gas phase, electronic energies; ±0.03 eV)

(barrier, reaction energy; eV)
C=NCCC#CC(C)PCF>>C=C=C(CN=C)C(C)PCF  1.51  0.10
C=C/C=C/NC(C=C)[Si](C)(C)C>>C=CC(C=N)C/C=C/[Si](C)(C)C  1.56  -0.16
C=CCN/C=C/[Si](C)(C)C>>C=CCC(C=N)[Si](C)(C)C  1.62  -0.22
C=CC(CF)N/C=C/C(N)=O>>N=CC(C/C=C/CF)C(N)=O  1.63  -0.14
C=CC([SiH3])N/C=C/CC#N>>N#CCC(C=N)C/C=C/[SiH3]  1.65  -0.46
C=CC(N)N/C=C\C(C)=O>>CC(=O)C(C=N)C/C=C/N  1.78  0.09
C=CC(N/C=C/CC#N)SC>>CS/C=C/CC(C=N)CC#N  1.81  -0.38
C=CNC(C=C)P(C)C>>CP(C)/C=C\CCC=N  1.83  -0.34
C=CNC(C=C)CCO>>N=CCC/C=C/CCO  1.84  -0.34
C=CCN/C=C/C#N>>C=CCC(C#N)C=N  1.87  -0.02
C=CC(C)N/C=C/CO>>C/C=C/CC(C=N)CO  1.88  -0.40
C=CC([SiH3])N/C=C/B(O)O>>N=CC(C/C=C\[SiH3])B(O)O  1.90  -0.18
C=CC(CCl)N/C=C/C#N>>N#CC(C=N)C/C=C/CCl  1.95  0.04
C=CC(N/C=C/C=O)P(C)C>>CP(C)/C=C\CC(C=N)C=O  2.03  0.07
C=CC(CC#N)N/C=C/c1cccs1>>C=C=NC/C=C/N/C=C/c1cccs1  2.09  1.17